Calculated reactions, lowest barriers found (gas phase, electronic energies; products apart; closed-shell steps only; from a machine-learned potential)

From FCCCc1ccccc1
→ C=CCc1ccccc1.F: barrier 63.8 ± 0.7 kcal/mol, ΔE 13.8 ± 0.7 kcal/mol  (loss of hydrogen fluoride)
→ FCC1CC12C=CCC=C2: barrier 88.7 ± 0.7 kcal/mol, ΔE 40.6 ± 0.7 kcal/mol
→ F[C@H]1CCC2=CC=CC[C@@H]21: barrier 100.6 ± 2.1 kcal/mol, ΔE 16.3 ± 0.7 kcal/mol
→ F[C@H]1CCC2=CCC=C[C@@H]21: barrier 100.9 ± 0.7 kcal/mol, ΔE 18.1 ± 0.7 kcal/mol
→ F[C@H]1CC[C@H]2C=CC=C[C@H]12: barrier 122.2 ± 0.8 kcal/mol, ΔE 21.5 ± 0.7 kcal/mol


From [N-]=[N+]=NC(=O)CCCN
→ NCCCc1nnno1: barrier 18.4 ± 0.6 kcal/mol, ΔE 13.0 ± 0.6 kcal/mol  (ring closure (ring of 5))
→ N#N.NCCCN=C=O: barrier 28.6 ± 0.6 kcal/mol, ΔE -51.8 ± 0.6 kcal/mol  (loss of nitrogen)
→ N#N.[O-]C1=N[NH2+]CCC1: barrier 37.8 ± 0.7 kcal/mol, ΔE -11.7 ± 0.6 kcal/mol  (loss of nitrogen)
→ NCCC=C=O.[N-]=[N+]=N: barrier 63.1 ± 0.6 kcal/mol, ΔE 35.9 ± 0.7 kcal/mol


From OCCCC1CC1
→ C=C(C)CCCO: barrier 71.2 ± 2.0 kcal/mol, ΔE -9.3 ± 0.3 kcal/mol
→ C=CCCCCO: barrier 71.4 ± 2.0 kcal/mol, ΔE -5.2 ± 0.3 kcal/mol
→ C/C=C/CCCO: barrier 71.8 ± 2.0 kcal/mol, ΔE -8.6 ± 0.3 kcal/mol
→ C=CCC1CC1.O: barrier 71.9 ± 0.3 kcal/mol, ΔE 11.6 ± 0.3 kcal/mol  (loss of water)
→ C=O.CCC1CC1: barrier 92.5 ± 0.3 kcal/mol, ΔE 18.2 ± 0.3 kcal/mol  (loss of formaldehyde)


From O=CCCCCO
→ OC1CCCCO1: barrier 36.9 ± 0.3 kcal/mol, ΔE -11.0 ± 0.3 kcal/mol
→ C=CCO.C=CO: barrier 61.9 ± 0.3 kcal/mol, ΔE 32.8 ± 0.3 kcal/mol
→ O[C]CCCCO: barrier 69.4 ± 0.3 kcal/mol, ΔE 48.1 ± 0.3 kcal/mol
→ O/C=C/CCCO: barrier 71.1 ± 0.3 kcal/mol, ΔE 7.8 ± 0.3 kcal/mol  ([1,3] hydrogen shift)
→ C=CCCC=O.O: barrier 71.6 ± 0.3 kcal/mol, ΔE 11.5 ± 0.3 kcal/mol  (loss of water)
→ CCCCOC=O: barrier 73.0 ± 0.3 kcal/mol, ΔE -13.6 ± 0.3 kcal/mol
→ C=CCCO.C=O: barrier 77.3 ± 0.3 kcal/mol, ΔE 30.2 ± 0.3 kcal/mol  (loss of formaldehyde)
→ OCCCC1CO1: barrier 82.7 ± 2.0 kcal/mol, ΔE 19.2 ± 0.3 kcal/mol
→ CCCCC(=O)O: barrier 86.5 ± 2.0 kcal/mol, ΔE -28.3 ± 0.3 kcal/mol
→ OC[C@H]1CC[C@H]1O: barrier 91.2 ± 0.3 kcal/mol, ΔE 10.5 ± 0.3 kcal/mol
→ C=O.CCCC=O: barrier 91.4 ± 0.3 kcal/mol, ΔE 17.9 ± 0.3 kcal/mol  (loss of formaldehyde)
→ O=CCCCC=O.[H][H]: barrier 92.2 ± 0.3 kcal/mol, ΔE 22.5 ± 0.3 kcal/mol  (loss of hydrogen)
→ C=C.O=CCCO: barrier 111.2 ± 2.0 kcal/mol, ΔE 23.6 ± 0.3 kcal/mol  (loss of ethylene)


From CCN[N+](=O)[O-]
→ CC/N=[N+](\[O-])O: barrier 38.3 ± 0.4 kcal/mol, ΔE 7.8 ± 0.4 kcal/mol  ([1,3] hydrogen shift)
→ CC=N.O=NO: barrier 53.0 ± 0.5 kcal/mol, ΔE 1.7 ± 0.4 kcal/mol
→ C=C.N=[N+]([O-])O: barrier 58.8 ± 0.4 kcal/mol, ΔE 32.6 ± 0.4 kcal/mol  (loss of ethylene)
→ CCO[N+](=N)[O-]: barrier 72.0 ± 0.4 kcal/mol, ΔE 13.5 ± 0.4 kcal/mol  ([1,3] shift of a group)


From CC(C)CCF
→ C=CC(C)C.F: barrier 62.5 ± 0.4 kcal/mol, ΔE 12.9 ± 0.4 kcal/mol  (loss of hydrogen fluoride)
→ CC1(C)CC1.F: barrier 83.8 ± 0.4 kcal/mol, ΔE 17.2 ± 0.4 kcal/mol  (loss of hydrogen fluoride)
→ C=C(C)C.CF: barrier 93.8 ± 0.4 kcal/mol, ΔE 23.9 ± 0.4 kcal/mol  (loss of fluoromethane)
→ CC1CCC1.F: barrier 95.0 ± 0.4 kcal/mol, ΔE 17.4 ± 0.4 kcal/mol  (loss of hydrogen fluoride)
→ C=C.CC(C)F: barrier 103.4 ± 0.4 kcal/mol, ΔE 21.9 ± 0.4 kcal/mol  (loss of ethylene)